Lowest calculated barriers found (gas phase, no zero-point energy; relative to separate molecules; products apart, ions in contact; closed-shell steps only)

product, barrier, reaction energy (kJ/mol)

Start: CCC(=O)P(C)C
CC(C=O)P(C)C	281 ± 2	+11 ± 2
CCC1(C)OP1C	295 ± 9	+32 ± 2
C/C=C(\O)P(C)C	299 ± 2	+40 ± 2
C=PC.CCC=O	320 ± 3	+138 ± 2
C=C.CP(C)C=O	322 ± 2	+139 ± 2
CC/C(OC)=P\C	346 ± 2	+97 ± 2

* * *

Start: CC(C)/C=C(\S)C1NN1
CC(C)/C=C(\S)[CH-][NH+]=N	182 ± 3	+12 ± 3
CC(C)C[C@]1(S)[C@@H]2NN21	239 ± 3	+93 ± 3
C.C/C=C/C(=S)C1NN1	266 ± 3	+64 ± 3
C.C/C=C\C(=S)C1NN1	276 ± 3	+74 ± 3

* * *

Start: CC1=NN=CCO1
C=C/N=N\C(C)=O	168 ± 2	+60 ± 2
CC1N=NC=CO1	231 ± 2	+39 ± 2
CC12NN1C=CO2	238 ± 2	+87 ± 2
C=C1NN=CCO1	260 ± 2	+32 ± 2
C[C@]12N=NC[C@H]1O2	301 ± 2	+63 ± 2
C=C1N=NCCO1	311 ± 2	+66 ± 2

* * *

Start: C=C1OC(O)CC1(C)C
CC(=O)C(C)(C)CC=O	181 ± 2	-17 ± 2
C=C(O)C(C)(C)CC=O	200 ± 2	+38 ± 2
C=C1OC=CC1(C)C.O	293 ± 2	+80 ± 2
C=C(OC=O)C(C)(C)C	369 ± 2	+9 ± 2

* * *

Start: C=CC(C)(N=C)C(=O)C=S
C=C/C(C)=N\CSC=C=O	128 ± 3	-28 ± 3
C=CC(C)=[N+]=C.O=C=C[S-]	155 ± 3	+147 ± 9
C#N.C=C/C(C)=C(/O)C=S	175 ± 3	-40 ± 3
C=NC1(C)CCC(=S)C1=O	179 ± 3	-108 ± 3
C#C.C/N=C(\C)C(=O)C=S	268 ± 3	+136 ± 3
C=CC(C)(N=C)C(O)=C=S	285 ± 9	+52 ± 3

* * *

Start: CC(O)CO[SiH3]
CC(C)=O.O[SiH3]	306 ± 2	-6 ± 2
C=CCO[SiH3].O	311 ± 2	+75 ± 2
OC1CO[SiH2]C1.[H][H]	313 ± 2	+63 ± 2
C=C(C)O.O[SiH3]	313 ± 2	+40 ± 2
C/C=C/O[SiH3].O	314 ± 2	+54 ± 2
CCCO[SiH2]O	323 ± 2	-180 ± 2
CC(O)C=O.[SiH4]	326 ± 2	+176 ± 2

* * *

Start: CC(=O)S.CC1CC=NC1
CC(=O)[S-].CC1CC=[NH+]C1	5 ± 3	-4 ± 3
C[C@H]1C=CN([C@](C)(O)S)C1	186 ± 3	+4 ± 3
C[C@H]1C=CN(O[C@@H](C)S)C1	284 ± 3	+164 ± 3
C[C@H]1CC=N[C@@H]1[C@@](C)(O)S	341 ± 3	-40 ± 3
C[C@H]1CN=C([C@](C)(O)S)C1	347 ± 3	-52 ± 3

* * *

Start: O=C(C[SiH3])/N=C(\Cl)C#CF
O=C1C[SiH2]N1C(Cl)=C=CF	147 ± 3	-152 ± 3
OC(=C\[SiH3])/N=C(\Cl)C#CF	265 ± 3	+59 ± 3